Computed reactions, easiest found (electronic energies, gas phase; reactants and products apart; closed-shell steps only; machine-learned potential)

**CC1=NC(=O)C(=S)C1**
- CC1=NC(=O)[C@H]2S[C@@H]12: Ea = 55.0 ± 2.1 kcal/mol   energy change 0.2 ± 0.6 kcal/mol
- CC1=NC(=O)C(S)=C1: Ea = 63.5 ± 0.6 kcal/mol   energy change -0.9 ± 0.6 kcal/mol
- C=C1CC(=[SH+])C([O-])=N1: Ea = 72.0 ± 0.6 kcal/mol   energy change 35.8 ± 2.1 kcal/mol
**CC1=C(C)CC(C(O)Cl)C1**
- CC1=C(C)CC(C=O)C1.Cl: Ea = 31.9 ± 0.7 kcal/mol   energy change 12.2 ± 0.7 kcal/mol
- CC1=C(C)CC(=CO)C1.Cl: Ea = 44.1 ± 0.7 kcal/mol   energy change 19.0 ± 0.7 kcal/mol
- CC1=C(C)CC(=CCl)C1.O: Ea = 79.5 ± 0.7 kcal/mol   energy change 14.8 ± 0.7 kcal/mol
- CC1=C(C)CCC1.O=CCl: Ea = 89.6 ± 0.7 kcal/mol   energy change 14.6 ± 0.7 kcal/mol
**NC1(F)CCCOC1**
- F.N=C1CCCOC1: Ea = 45.2 ± 0.6 kcal/mol   energy change 17.4 ± 0.6 kcal/mol
- F.NC1=CCCOC1: Ea = 45.4 ± 0.6 kcal/mol   energy change 19.1 ± 0.6 kcal/mol
- F.NC1=COCCC1: Ea = 48.2 ± 0.6 kcal/mol   energy change 18.6 ± 0.6 kcal/mol
- FC1=CCCOC1.N: Ea = 80.0 ± 0.6 kcal/mol   energy change 25.8 ± 0.6 kcal/mol
- C=CCC(N)(F)CO: Ea = 81.7 ± 0.6 kcal/mol   energy change 10.6 ± 0.6 kcal/mol
- FC1=COCCC1.N: Ea = 84.4 ± 0.6 kcal/mol   energy change 24.7 ± 0.6 kcal/mol
- [NH3+]C1(F)[CH-]CCOC1: Ea = 85.2 ± 0.6 kcal/mol   energy change 82.8 ± 0.6 kcal/mol
- NCC1(F)CCCO1: Ea = 95.3 ± 0.6 kcal/mol   energy change 0.4 ± 0.6 kcal/mol
- CCCOCC(=N)F: Ea = 106.9 ± 0.6 kcal/mol   energy change 15.9 ± 0.6 kcal/mol
- COCCCC(=N)F: Ea = 116.4 ± 0.6 kcal/mol   energy change 15.9 ± 0.6 kcal/mol
**N/N=C(\O)CF.OC1CCOO1**
- NN[C@](O)(CF)O[C@H]1CCOO1: Ea = 30.1 ± 0.9 kcal/mol   energy change -8.2 ± 0.8 kcal/mol
**BrC#CCC1CC1**
- C=C=C(Br)CC=C: Ea = 59.4 ± 0.5 kcal/mol   energy change -12.3 ± 0.5 kcal/mol
- C1=CC1.C=C=CBr: Ea = 70.8 ± 0.5 kcal/mol   energy change 47.2 ± 0.5 kcal/mol
- C/C=C/CC#CBr: Ea = 71.2 ± 2.1 kcal/mol   energy change -7.5 ± 0.5 kcal/mol
- C=CCCC#CBr: Ea = 73.1 ± 2.1 kcal/mol   energy change -5.7 ± 0.5 kcal/mol
- C1[C-]2[Br+][C@H]2[C@@H]2C[C@H]12: Ea = 78.5 ± 0.5 kcal/mol   energy change 29.1 ± 0.5 kcal/mol
**C[C@H]1C[C@H](O)N(CCBr)[C@@H]1C**
- C[C@@H](CC=O)[C@@H](C)NCCBr: Ea = 38.5 ± 0.8 kcal/mol   energy change 11.0 ± 0.8 kcal/mol
- C[C@H]1C=CN(CCBr)[C@@H]1C.O: Ea = 50.8 ± 0.8 kcal/mol   energy change 15.6 ± 0.8 kcal/mol
- CC1CC(O)[NH+](C[CH-]Br)C1C: Ea = 65.3 ± 0.8 kcal/mol   energy change 48.0 ± 0.8 kcal/mol
- CC(C)C(C)N(C=O)CCBr: Ea = 90.4 ± 0.8 kcal/mol   energy change -6.4 ± 0.8 kcal/mol
**C/C=C/CBr.SSCBr**
- CC(CCBr)SSCBr: Ea = 36.5 ± 0.7 kcal/mol   energy change -23.6 ± 0.6 kcal/mol
- CCC(CBr)SSCBr: Ea = 46.8 ± 0.6 kcal/mol   energy change -24.0 ± 0.6 kcal/mol
**C[C@H]1N=CC[C@@H]1Br**
- Br.CC1C=CC=N1: Ea = 52.7 ± 0.5 kcal/mol   energy change 16.2 ± 0.5 kcal/mol
- Br.CC1=CCC=N1: Ea = 53.6 ± 0.5 kcal/mol   energy change 15.1 ± 0.5 kcal/mol
- C[C@@H]1C[C@@H](Br)C=N1: Ea = 68.5 ± 0.5 kcal/mol   energy change -0.2 ± 0.5 kcal/mol
- C[C@@H]1CC=N[C@H]1Br: Ea = 69.4 ± 0.5 kcal/mol   energy change 0.2 ± 0.5 kcal/mol
- C=CC(Br)CC=N: Ea = 71.8 ± 0.5 kcal/mol   energy change 19.0 ± 0.5 kcal/mol
- [C-]#[N+][C@H](C)[C@H](C)Br: Ea = 79.5 ± 0.5 kcal/mol   energy change 15.6 ± 0.5 kcal/mol
- BrC1C=CN=C1.C: Ea = 80.6 ± 0.5 kcal/mol   energy change 23.1 ± 0.5 kcal/mol
- Br[C@H]1CCN2C[C@H]12: Ea = 85.4 ± 0.6 kcal/mol   energy change 19.4 ± 0.5 kcal/mol
**CSC1=CNCS1**
- C=[NH+]/C=C(\[S-])SC: Ea = 36.6 ± 0.5 kcal/mol   energy change 13.0 ± 0.5 kcal/mol
- CSC1[C]NCS1: Ea = 59.0 ± 0.5 kcal/mol   energy change 27.4 ± 0.5 kcal/mol
- CSC1[CH-][NH+]=CS1: Ea = 62.7 ± 0.5 kcal/mol   energy change 26.3 ± 0.6 kcal/mol
**O=C(Br)C1=CNCN1O**
- O=C(Br)C1=NCNC1O: Ea = 32.1 ± 0.8 kcal/mol   energy change -33.1 ± 0.6 kcal/mol
- O.O=C(Br)c1c[nH]cn1: Ea = 33.7 ± 0.7 kcal/mol   energy change -51.1 ± 0.6 kcal/mol
- [CH2-]/[NH+]=C\C(=N/O)C(=O)Br: Ea = 49.8 ± 0.6 kcal/mol   energy change 29.9 ± 0.6 kcal/mol
**C[C@H]1CC[C@](F)(CN)S1**
- CC1CC=C(CN)S1.F: Ea = 47.5 ± 0.6 kcal/mol   energy change 15.9 ± 0.6 kcal/mol
- CC1CC/C(=C\N)S1.F: Ea = 52.2 ± 0.6 kcal/mol   energy change 13.1 ± 0.6 kcal/mol
- C[C@H]1CC[C@@](F)([S-])C[NH2+]1: Ea = 74.5 ± 0.7 kcal/mol   energy change 20.8 ± 0.6 kcal/mol
- C/C=C/CC(F)(S)CN: Ea = 76.3 ± 0.6 kcal/mol   energy change 20.3 ± 0.6 kcal/mol
- CC(S)C/C=C(/F)CN: Ea = 76.8 ± 0.6 kcal/mol   energy change 23.4 ± 0.6 kcal/mol
- CC(S)C/C=C(\F)CN: Ea = 81.5 ± 0.6 kcal/mol   energy change 22.4 ± 0.6 kcal/mol
- C[C@H]1CC[C@@H](F)[C@@H](N)S1: Ea = 89.0 ± 0.6 kcal/mol   energy change 0.2 ± 0.6 kcal/mol
**O=C/N=C1/C[SiH2]1**
- C=C1N=CO[SiH2]1: Ea = 4.7 ± 0.5 kcal/mol   energy change -58.6 ± 0.4 kcal/mol